Loss of methane: 6 computed examples (gas phase, electronic energies; products apart; closed-shell steps only; from a machine-learned potential, ±0.6 kcal/mol)

reaction energy in kcal/mol
COC1=NCNC1C>>C.COc1c[nH]cn1  +3.3
COCCC(C)(O)P>>C.COCCC(=O)P  +11.2
CCS/C=C(\C)PC>>C.CCSC=C=PC  +28.6
C/C=C/C(C)(OC)OCC>>C.CC=C=C(OC)OCC  +37.9
C=C(N)C(C)=C=C(O)[SiH3]>>C.C=C(N)C#CC(=O)[SiH3]  +21.3
CN/C(=N/SC)C(C)O>>C.CN/C(C=O)=N/SC  +14.1